Lowest calculated barriers found (gas phase, no zero-point energy; machine-learned potential)

BN=CC#CC=N

| product | barrier (kcal/mol) | reaction energy (kcal/mol) |
|---|---|---|
| B=NC=C=CC=N | 44.8 ± 0.5 | -8.7 ± 0.5 |
| N=CC1=C=CNB1 | 64.9 ± 0.5 | +11.9 ± 2.1 |